Calculated reactions, lowest barriers found (gas phase, electronic energies; reactants and products apart)

Reactions of CB/C=C(\C)C(S)Br

| product | barrier (eV) | reaction energy (eV) |
|---|---|---|
| Br.CB/C=C(\C)C=S | 1.41 ± 0.02 | 0.57 ± 0.03 |
| CBC[C@@]1(C)S[C@@H]1Br | 2.15 ± 0.02 | -0.01 ± 0.02 |


Reactions of C/N=N\C1=CCN1C

| product | barrier (eV) | reaction energy (eV) |
|---|---|---|
| C=CC(/N=N\C)=N/C | 1.23 ± 0.02 | -0.78 ± 0.02 |
| C=N/N=C1\CCN1C | 1.45 ± 0.03 | -1.34 ± 0.02 |
| C=N[N-]C1=CC[NH+]1C | 1.72 ± 0.03 | 0.40 ± 0.02 |
| CN1CC2C1=NN2C | 2.28 ± 0.09 | 1.12 ± 0.02 |
| C=NCC=C=NNC | 2.49 ± 0.02 | -0.38 ± 0.02 |


Reactions of C=C=C(C)C=C.CC(=S)OCS

| product | barrier (eV) | reaction energy (eV) |
|---|---|---|
| C=C1C(C)=CCSC1(C)OCS | 0.90 ± 0.04 | -1.63 ± 0.04 |
| C=CC(C)(C=C)SC(=C)OCS | 1.59 ± 0.04 | -0.39 ± 0.04 |
| C=C=C(C)CCSC(=C)OCS | 1.75 ± 0.04 | -0.09 ± 0.04 |
| C=C(SCOC(C)=S)/C(C)=C/C | 1.96 ± 0.09 | -1.47 ± 0.04 |


Reactions of O=CC(O)/C=C\C(=O)C(F)(F)F

| product | barrier (eV) | reaction energy (eV) |
|---|---|---|
| O=C/C(O)=C\C=C(/O)C(F)(F)F | 1.12 ± 0.04 | -0.17 ± 0.04 |
| O=CO/C(=C\C=C\O)C(F)(F)F | 1.53 ± 0.04 | -0.18 ± 0.04 |
| O=C(C/C=C/O)C(F)(F)F.[C-]#[O+] | 1.86 ± 0.04 | -0.01 ± 0.04 |
| O=C[C@@H](O)[C@@H]1C=C(C(F)(F)F)O1 | 2.25 ± 0.04 | 1.05 ± 0.04 |
| O=C1OC(C(F)(F)F)=CCC1O | 2.47 ± 0.04 | -0.96 ± 0.04 |